Calculated reactions (gas phase, electronic energies; reactants and products apart; closed-shell steps only)

Cc1c[o:1][o:2][nH][nH]1>>C/C(C=[O:1])=[NH+]/N[O-:2]
broken O1–O2
barrier 13 ± 2 kJ/mol, energy change -173 ± 2 kJ/mol

Cc1c[o:1][o:2][nH:3][nH]1>>C/C(=C/[OH:1])N[N:3]=[O:2]
broken O1–O2, N3–H4; formed O1–H4
barrier 20 ± 2 kJ/mol, energy change -305 ± 2 kJ/mol

CCO[CH:2]=[S:3].O=C1C[PH:1]C1F>>CCO[CH2:2][S:3][P:1]1CC(=O)C1F
broken P1–H4; formed P1–S3, H4–C2
barrier 188 ± 3 kJ/mol, energy change -92 ± 3 kJ/mol

CCO[CH:3]=[S:4].O=[C:1]1CP[CH:2]1F>>CCO[C@@H:3]1[C@@H:2](F)PC[C:1](=O)[S:4]1
broken C1–C2; formed C1–S4, C2–C3
barrier 230 ± 3 kJ/mol, energy change -120 ± 3 kJ/mol

CC[O:2][CH:3]=S.O=C1C[PH:1]C1F>>CC[OH:2].O=C1C[P:1]([CH:3]=S)C1F
broken P1–H4, O2–C3; formed P1–C3, H4–O2
barrier 251 ± 3 kJ/mol, energy change 18 ± 3 kJ/mol

CCC/C([NH2:1])=[C:2](\C)[SH:3]>>CCCC(=[NH:1])[CH:2](C)[SH:3]
broken N1–H4, S3–H5; formed C2–H5, S3–H4
barrier 150 ± 2 kJ/mol, energy change 0 ± 2 kJ/mol

C/[C:4](S)=C(/N)[CH2:3][CH2:2][CH3:1]>>C[CH:4](S)C(N)=[CH2:3].[CH2:1]=[CH2:2]
broken C1–H5, C2–C3; formed C4–H5
barrier 254 ± 2 kJ/mol, energy change 116 ± 2 kJ/mol

CC[CH2:1]/C(=C(\C)S)[NH2:2]>>CC/[CH:1]=C(/[C-](C)S)[NH3+:2]
broken C1–H3; formed N2–H3
barrier 323 ± 2 kJ/mol, energy change 236 ± 2 kJ/mol

CCC/C(N)=[C:1](\[CH3:2])[SH:3]>>CCCC(N)=[C:1]=[CH2:2].[SH2:3]
broken C1–S3, C2–H4; formed S3–H4
barrier 338 ± 2 kJ/mol, energy change 160 ± 2 kJ/mol

CCC/C(N)=[C:1](\[CH3:2])[SH:3]>>CCCC(N)=[C:1]=[S:3].[CH4:2]
broken C1–C2, S3–H4; formed C2–H4
barrier 439 ± 2 kJ/mol, energy change 123 ± 2 kJ/mol

CNCC(=[O:3])[OH:4].OC[C:2](C=S)=[O:1]>>CNCC([O:3][C:2](C=S)(CO)[OH:1])=[O:4]
broken O4–H5; formed O1–H5, C2–O3
barrier 53 ± 4 kJ/mol, energy change -30 ± 4 kJ/mol

CNCC(=O)[OH:3].O=C(CO)[CH:1]=[S:2]>>CNCC(=O)[O:3][CH:1](C(=O)CO)[SH:2]
broken O3–H4; formed C1–O3, S2–H4
barrier 165 ± 4 kJ/mol, energy change -51 ± 4 kJ/mol

BrC1CO[CH2:3][N:2]1[NH2:1]>>BrC1CO[CH:3]=[N:2]1.[NH3:1]
broken N1–N2, C3–H4; formed N1–H4
barrier 289 ± 9 kJ/mol, energy change -80 ± 2 kJ/mol

NN1C[O:1][CH2:2][CH:3]1Br>>NN(C[OH:1])[C:3](Br)=[CH2:2]
broken O1–C2, C3–H4; formed O1–H4
barrier 393 ± 2 kJ/mol, energy change 36 ± 2 kJ/mol

BrC1C[O:4][CH2:3][N:2]1[NH2:1]>>BrC(C[OH+:4][CH2-:3])[N:2]=[NH:1]
broken N1–H5, N2–C3; formed O4–H5
barrier 414 ± 2 kJ/mol, energy change 399 ± 2 kJ/mol

CC(C#CN)(CCl)C([OH:1])=[S:2]>>CC(C#CN)(CCl)C(=[O:1])[SH:2]
broken O1–H3; formed S2–H3
barrier 121 ± 3 kJ/mol, energy change -17 ± 3 kJ/mol

C[C:1](C#[C:2]N)(CCl)[C:3](=S)[OH:4]>>C[C:1](=C=[CH:2]N)CCl.S=[C:3]=[O:4]
broken C1–C3, O4–H5; formed C2–H5
barrier 155 ± 3 kJ/mol, energy change -58 ± 3 kJ/mol

CC(CCl)([C:1]#C[NH2:2])[C:3](O)=[S:4]>>C[C@]1(CCl)[C:1](=C=[NH:2])[C@:3]1(O)[SH:4]
broken N2–H5; formed C1–C3, S4–H5
barrier 177 ± 3 kJ/mol, energy change 77 ± 3 kJ/mol

C[C:1](C#[C:2]N)([CH2:3]Cl)[C:4](O)=[S:5]>>C[C:1]1=C=[C:2](N)[S:5][C:4]1(O)[CH2:3]Cl
broken C1–C3; formed C2–S5, C3–C4
barrier 259 ± 3 kJ/mol, energy change 44 ± 3 kJ/mol

N[C:3]#C[C:2](CCl)([CH3:1])[C:4](O)=[S:5]>>N[C:3]1=C=[C:2](CCl)[C:4](O)([CH3:1])[S:5]1
broken C1–C2; formed C1–C4, C3–S5
barrier 262 ± 3 kJ/mol, energy change 41 ± 3 kJ/mol

CC(CCl)(C(O)=S)[C:1]#C[NH2:2]>>CC(CCl)(C(O)=S)[CH:1]=C=[NH:2]
broken N2–H3; formed C1–H3
barrier 312 ± 3 kJ/mol, energy change -54 ± 3 kJ/mol

C/[C:4](C#N)=N/[CH3:3].CC(P)[CH:1]=[O:2]>>C[C@@H](P)[CH2:1][O:2][C@@:4](C)(C#N)N=[CH2:3]
broken C3–H5; formed C1–H5, O2–C4
barrier 169 ± 3 kJ/mol, energy change -8 ± 3 kJ/mol

C/N=C(/C)[C:2]#[N:3].CC(C=O)[PH2:1]>>C/N=C(/C)[C:2]([PH:1]C(C)C=O)=[NH:3]
broken P1–H4; formed P1–C2, H4–N3
barrier 218 ± 3 kJ/mol, energy change -22 ± 3 kJ/mol

C/N=C(/C)[C:4]#[N:5].CC([PH2:1])[CH:2]=[O:3]>>C/N=C(/C)[C:4]1=[N:5][PH:1]C(C)[CH2:2][O:3]1
broken P1–H6; formed P1–N5, C2–H6, O3–C4
barrier 276 ± 3 kJ/mol, energy change -86 ± 3 kJ/mol

C#C[O:2][CH2:3]OC.C1=C([BH2:1])NCN1>>C#C[O:2][BH:1]C1=CNCN1.CO[CH3:3]
broken B1–H4, O2–C3; formed B1–O2, H4–C3
barrier 145 ± 4 kJ/mol, energy change -149 ± 4 kJ/mol

C#CO[CH2:4]OC.C1N[C:2]([BH2:1])=[CH:3]N1>>C#CO[C@@H:4](OC)[C@H:2]1NC[NH+]=[CH:3][BH2-:1]1
broken C2–C3, C4–H5; formed B1–C3, C2–C4, C2–H5
barrier 310 ± 4 kJ/mol, energy change -71 ± 4 kJ/mol

C=C1CO[CH:1]([Br:2])[CH2:3]1>>C=C1CO[CH:1]=[CH:3]1.[BrH:2]
broken C1–Br2, C3–H4; formed Br2–H4
barrier 151 ± 2 kJ/mol, energy change 69 ± 2 kJ/mol

C1O[CH:3]([Br:4])C[C:2]1=[CH2:1]>>C1O[C@@H:3]2C[C@:2]12[CH2:1][Br:4]
broken C3–Br4; formed C1–Br4, C2–C3
barrier 262 ± 9 kJ/mol, energy change 141 ± 2 kJ/mol

C=C1CO[CH:1]([Br:2])[CH2:3]1>>C=C1CO[CH2:1][CH:3]1[Br:2]
broken C1–Br2, C3–H4; formed C1–H4, Br2–C3
barrier 265 ± 2 kJ/mol, energy change 22 ± 2 kJ/mol

C=C1C[CH:3]([Br:4])[O:2][CH2:1]1>>C=C(C[CH:3]=[O:2])[CH2:1][Br:4]
broken C1–O2, C3–Br4; formed C1–Br4
barrier 276 ± 2 kJ/mol, energy change 2 ± 2 kJ/mol

C=C1C[O:1][CH:2](Br)[CH2:3]1>>C=C(C[OH:1])/[CH:3]=[CH:2]/Br
broken O1–C2, C3–H4; formed O1–H4
barrier 355 ± 2 kJ/mol, energy change 47 ± 2 kJ/mol

O=C1CNC([NH2:1])=[CH:2]O1>>O=C1CNC(=[NH:1])[CH2:2]O1
broken N1–H3; formed C2–H3
barrier 236 ± 2 kJ/mol, energy change -28 ± 2 kJ/mol

O=C1C[NH:2]C([NH2:1])=CO1>>O=C1C[N-:2]C([NH3+:1])=CO1
broken N2–H3; formed N1–H3
barrier 237 ± 2 kJ/mol, energy change 189 ± 2 kJ/mol

O=C1C[NH:2]C([NH2:1])=CO1>>O=C1C[NH2+:2]C([NH-:1])=CO1
broken N1–H3; formed N2–H3
barrier 238 ± 2 kJ/mol, energy change 186 ± 2 kJ/mol

NC1=CO[C:1](=[O:2])C[NH:3]1>>NC1=CO[C:1]2([OH:2])C[N:3]12
broken N3–H4; formed C1–N3, O2–H4
barrier 343 ± 2 kJ/mol, energy change 150 ± 2 kJ/mol

NC1=C[O:1][C:2](=O)C[NH:3]1>>N/C(C=[O:1])=[N:3]/C[CH:2]=O
broken O1–C2, N3–H4; formed C2–H4
barrier 356 ± 3 kJ/mol, energy change 59 ± 2 kJ/mol

C1NC([NH2:1])=[CH:2]O[C:3]1=[O:4]>>C1NC(=[NH:1])[C@H:2]2O[C@@:3]12[OH:4]
broken N1–H5; formed C2–C3, O4–H5
barrier 400 ± 2 kJ/mol, energy change 78 ± 2 kJ/mol

C1=N[C:1]2(C[O:2]2)[O:3][SiH2:4]1>>C1=N[C:1](=[O:3])C[O:2][SiH2:4]1
broken C1–O2, O3–Si4; formed O2–Si4
barrier 187 ± 2 kJ/mol, energy change -72 ± 2 kJ/mol

C1=N[C:1]2(C[O:2]2)O[SiH2:3]1>>c1n[c:1](C[OH:2])o[siH:3]1
broken C1–O2, Si3–H4; formed O2–H4
barrier 251 ± 3 kJ/mol, energy change 13 ± 2 kJ/mol

C1=N[C:1]2(O[CH2:2]2)O[SiH2:3]1>>c1n[c:1](O[CH3:2])o[siH:3]1
broken C1–C2, Si3–H4; formed C2–H4
barrier 280 ± 2 kJ/mol, energy change 14 ± 2 kJ/mol

CCC[C@@H:1]([F:2])[C@H:3](C)CO>>CCC/[CH:1]=[C:3](/C)CO.[FH:2]
broken C1–F2, C3–H4; formed F2–H4
barrier 256 ± 3 kJ/mol, energy change 63 ± 3 kJ/mol

CCC[C@@H](F)[C@H:1](C)[CH2:2][OH:3]>>CCCC(F)[C:1](C)=[CH2:2].[OH2:3]
broken C1–H4, C2–O3; formed O3–H4
barrier 309 ± 3 kJ/mol, energy change 46 ± 3 kJ/mol

CCC[C@@H](F)[C@H:1]([CH3:2])[CH2:3]O>>CCCC(F)[CH:1]=[CH2:2].O[CH3:3]
broken C1–C3, C2–H4; formed C3–H4
barrier 371 ± 3 kJ/mol, energy change 120 ± 3 kJ/mol

CCC[C@@H](F)[C@H:1](C)[CH2:2][OH:3]>>CCCC(F)[CH2:1]C.[CH2:2]=[O:3]
broken C1–C2, O3–H4; formed C1–H4
barrier 389 ± 3 kJ/mol, energy change 80 ± 3 kJ/mol